Computed reactions, easiest found (gas phase, electronic energies; products apart; machine-learned potential)

Start: CNCCC(C)Br
  Br.C/C=C/CNC   ΔE 0.93 ± 0.02 eV   barrier 2.22 ± 0.02 eV  (loss of hydrogen bromide)
  Br.C=CCCNC   ΔE 1.03 ± 0.02 eV   barrier 2.37 ± 0.02 eV  (loss of hydrogen bromide)
  CNCCCCBr   ΔE 0.09 ± 0.02 eV   barrier 3.04 ± 0.02 eV
  C=NC.CC(C)Br   ΔE 0.77 ± 0.02 eV   barrier 3.55 ± 0.09 eV
Start: CCCN(N)C#CP
  C=CC.NN=C=CP   ΔE 0.44 ± 0.03 eV   barrier 2.20 ± 0.02 eV  (loss of propene)
  C[C@@H]1CN(N)[C][C@@H]1P   ΔE -0.22 ± 0.03 eV   barrier 2.36 ± 0.02 eV
  CCC[N+](=N)/[C-]=C/P   ΔE 0.91 ± 0.02 eV   barrier 2.56 ± 0.03 eV  ([1,4] hydrogen shift)
  NN1[C]C(P)CCC1   ΔE -0.21 ± 0.02 eV   barrier 2.57 ± 0.02 eV